Isomers, calculated energies in kcal/mol (gas phase, electronic energies; best shapes found; from a machine-learned potential, ±0.6 kcal/mol)

| isomer | energy |
|---|---|
| C=CC(=S)/C(F)=C(/C)N | 0.0 |
| C=C/C(S)=C(\F)C(C)=N | 9.5 |
| CC(=N)/C(F)=C1/SC1C | 11.8 |
| C=C/C(S)=C(/F)C(=C)N | 12.7 |
| C=C(N)C1(F)S/C1=C/C | 18.2 |
| CC1=C(F)C([S-])=CC[NH2+]1 | 35.9 |